Loss of ammonia, calculated (gas phase, electronic energies; relative to the pair in contact; products in contact; closed-shell steps only; machine-learned potential, ±0.5 kcal/mol)

barrier, reaction energy in kcal/mol
FC(F)c1ccco1.[NH4+] | F.F/C=C1\C=CC=[O+]1.N | 21.3 | 19.7
FC(F)c1ccco1.[NH4+] | F.F/C=C1/C=CC=[O+]1.N | 21.3 | 19.5
NCC=O.[C-]#N | C#C[O-].C#N.N | 74.1 | 15.3
NCC=O.[Br-] | C=C=O.N.[Br-] | 102.5 | 10.2